Computed barriers for different R in [R]CC#N with hydrogen fluoride (addition) (gas phase, electronic energies; relative to separate molecules; closed-shell steps only; lowest routes found; from a machine-learned potential)

R = tert-butyl: CC(C)(C)CC#N.F → CC(C)(C)C/C=N/F

barrier, reaction energy (kcal/mol)
bromo: 90.8 ± 0.3, 40.5 ± 0.3
trifluoromethyl: 91.0 ± 0.6, 41.4 ± 0.6
H: 91.6 ± 0.3, 44.5 ± 0.3
ethyl: 91.0 ± 0.4, 44.8 ± 0.4
tert-butyl: 91.3 ± 0.6, 45.6 ± 0.6